Isomers by computed energy, kJ/mol (gas phase, no zero-point energy; best shapes found; machine-learned potential)

C=C(ON)C(O)O/N=C/C < C=CN(O)C(C)(C=O)ON < C=CN1O[C@H](O)[C@]1(C)ON
0, 23 ± 3, 31 ± 3

CC/C=C/C=C=O < CC=C=C/C=C\O < CC=C=C/C=C/O < CCC1=CC1C=O < C/C=C1/[C@H]2[C@@H](O)[C@@H]12 < CCC1=CC/1=C/O
0, 70 ± 1, 84 ± 1, 118 ± 1, 170 ± 1, 201 ± 1

OC1=NC(=S)C(C=S)=N1 < N#CN/C(C#[S+])=C\S[O-] < N#CC(=S)/C(C=S)=N/O < N#CN(O)C(=C=S)C=S < ON=C=NSC#CC=S < N#CN1OS[C]C1C=S
0, 133 ± 3, 187 ± 3, 269 ± 3, 384 ± 3, 409 ± 3

C[C@H]1N(N)[C@@]1(C)C=C=O < CC(=C=CO)C(C)N=N < C=CN(N)C(C)=C=CO < C[C@H]1N(N)[C@@]1(C)C#CO < C[C@H]1N2[NH2+]C(O)=[C-][C@@]12C
0, 36 ± 3, 53 ± 3, 128 ± 3, 200 ± 3

C=CN(C(C)=N)C(=N)N < C=CN(C(=N)[NH-])C(C)=[NH2+] < C/C=[N+](/C(C)=N)C(=N)[NH-] < C=C[NH+](C(C)=N)C(=N)[NH-]
0, 117 ± 3, 135 ± 3, 170 ± 3

C/N=C(\S)C(=N)C(C)=O < C/N=C1\SC(C)(O)C1=N < C=C(O)C(=N)/C(S)=N/C < C/N=C1\SOC(C)C1=N
0, 17 ± 3, 40 ± 3, 52 ± 3

CC[C@@H]1OC[C@H]1BO < CC[C@H](OC)[C@@H]1BO1 < CCC(OC)C1=[O+][BH2-]1
0, 110 ± 2, 194 ± 2

CCC1=C(C=N)CC1 < CCC1N=CC12CC2 < CCC12CCC1=CN2
0, 62 ± 2, 160 ± 2

CC=C=C=NN < C=CC#CNN < CC=C=[C-][NH+]=N
0, 18 ± 2, 106 ± 2

CNC(C)C(=O)CBr < C/N=C/C(C)(O)CBr < C[C@H]1N(C)[C@@]1(O)CBr
0, 1 ± 2, 68 ± 2